Computed reactions, easiest found (gas phase, no zero-point energy; reactants and products apart; ±0.7 kcal/mol)

product, barrier, reaction energy (kcal/mol)

From CN(O)/C=C/O.FC1=CC1
CN(O)C(C=O)C1(F)CC1	15.0	-64.3  (addition)
CN(O)[C@@H](C=O)[C@@H]1C[C@H]1F	18.8	-62.5  (addition)
C/N=C/[C@@H](O)[C@@]1(F)C[C@H]1O	42.6	-96.1

From C=COC=C=NC(=C)O
C=CO/C=C1/CC(O)=N1	30.3	-14.9  (ring closure (ring of 4))
C=C=O.C=COCC#N	31.9	-14.7  (loss of ketene)
C#CN(CC=O)C(=C)O	46.4	-4.0  ([3,3] sigmatropic shift)
C=COC#C/N=C(\C)O	47.5	-0.9  ([1,5] hydrogen shift)
C#CO.C=COCC#N	55.2	18.9
C=COC=C=NC(C)=O	58.7	-15.1  ([1,3] hydrogen shift)
C#C.C=C(O)/N=C\C=O	63.0	13.2  (loss of acetylene)

From C=COC(C)=C=NCC
C=C.C=COC(C)C#N	36.7	-5.0  (loss of ethylene)
CC#CN(CC)CC=O	43.1	-2.9  ([3,3] sigmatropic shift)
C=C=C=NCC.CC=O	55.8	15.5  (loss of acetaldehyde)
C=C1OC(C)/C1=N\CC	60.5	-17.1

From C=C(Cl)C(=O)C(=O)C(=O)F
C=C(Cl)C(=O)C(=O)F.[C-]#[O+]	36.1	-2.9  (loss of carbon monoxide)
O=C(F)C(=O)C1=C(Cl)CO1	53.8	22.5  (ring closure (ring of 4))
O=C1CC(F)(Cl)C(=O)C1=O	57.3	0.6
F.O=c1cc(Cl)c(=O)c1=O	65.0	2.7  (loss of hydrogen fluoride)
O=C=C(Cl)COC(F)=C=O	67.2	53.7  ([3,3] sigmatropic shift)
O=C1C2=C(Cl)COC1(F)O2	83.6	59.3
C#CC(=O)C(=O)C(=O)F.Cl	84.5	33.8  (loss of hydrogen chloride)